Easiest reactions found, calculated (electronic energies, gas phase; products apart)

CC(=O)OC(C)P(C)C

| product | reaction energy (kcal/mol) | barrier (kcal/mol) | kind |
|---|---|---|---|
| C=CP(C)C.CC(=O)O | 16.1 ± 0.6 | 50.4 ± 0.6 | loss of acetic acid |
| C=C(O)OC(C)P(C)C | 26.9 ± 0.6 | 75.9 ± 0.6 | [1,3] hydrogen shift |
| C=C=O.CC(O)P(C)C | 40.8 ± 0.6 | 77.5 ± 0.6 | loss of ketene |
| CC(=O)CP(C)C(C)O | 10.9 ± 0.6 | 85.1 ± 0.6 |  |
| CC(C)=O.CP(C)C=O | 27.1 ± 0.6 | 93.3 ± 0.6 | loss of acetone |

CC(=O)CC(OC(C)=O)c1ccc(C)cc1

| product | reaction energy (kcal/mol) | barrier (kcal/mol) | kind |
|---|---|---|---|
| CC(=O)C/C=C1/C=CC(C)=CC1OC(C)=O | 27.4 ± 0.7 | 53.4 ± 0.6 | [3,3] sigmatropic shift |

CC(=O)OC(CN)B(O)O

| product | reaction energy (kcal/mol) | barrier (kcal/mol) | kind |
|---|---|---|---|
| C=COC(C)=O.NB(O)O | -2.1 ± 0.7 | 46.7 ± 0.7 |  |
| CC(=O)NCC(O)B(O)O | -0.8 ± 0.7 | 50.3 ± 0.7 |  |
| CC(=O)O.N/C=C\B(O)O | 4.3 ± 0.7 | 50.6 ± 0.7 | loss of acetic acid |
| C[C@@]1(O)NC[C@@H](B(O)O)O1 | 8.3 ± 0.7 | 50.9 ± 0.7 |  |
| CC(=O)OB(O)C(O)CN | 7.3 ± 0.7 | 57.5 ± 0.7 |  |
| C=C=O.NCC(O)B(O)O | 41.4 ± 0.7 | 79.0 ± 0.7 | loss of ketene |

CC(=O)OC(F)CP(C)C

| product | reaction energy (kcal/mol) | barrier (kcal/mol) | kind |
|---|---|---|---|
| CC(=O)O.CP(C)/C=C\F | 21.6 ± 0.7 | 53.0 ± 0.7 | loss of acetic acid |
| C=C=O.CP(C)CC(O)F | 36.1 ± 0.7 | 75.0 ± 0.7 | loss of ketene |
| C=C(O)OC(F)CP(C)C | 26.6 ± 0.7 | 76.4 ± 0.7 | [1,3] hydrogen shift |

C#CCC(C)OC(C)=O

| product | reaction energy (kcal/mol) | barrier (kcal/mol) | kind |
|---|---|---|---|
| C#C/C=C\C.CC(=O)O | 14.1 ± 0.4 | 48.7 ± 0.4 | loss of acetic acid |
| C#CCC=C.CC(=O)O | 19.1 ± 0.4 | 52.4 ± 0.4 | loss of acetic acid |
| C=C=C.C=COC(C)=O | 27.8 ± 0.4 | 62.9 ± 0.4 |  |
| C=C=CC(C)=O.CC=O | 23.5 ± 0.4 | 63.7 ± 0.4 | loss of acetaldehyde |
| C[C@@H]1C=C=C[C@@](C)(O)O1 | 33.7 ± 0.4 | 66.3 ± 0.4 |  |
| C#CCC(C)OC(=C)O | 28.6 ± 0.4 | 74.3 ± 0.4 | [1,3] hydrogen shift |
| C[C@@H]1OC=C=C[C@H](C)O1 | 33.4 ± 0.4 | 76.4 ± 0.4 |  |
| C[C@@H]1OC=C=C[C@@H](C)O1 | 34.3 ± 0.4 | 76.5 ± 0.5 |  |

CC(=O)OC(C)c1ccc(C)cc1

| product | reaction energy (kcal/mol) | barrier (kcal/mol) | kind |
|---|---|---|---|
| C/C=C1/C=CC(C)=CC1OC(C)=O | 28.9 ± 0.5 | 54.4 ± 0.5 | [3,3] sigmatropic shift |
| C=C=O.Cc1ccc(C(C)O)cc1 | 39.8 ± 0.5 | 76.7 ± 0.5 | loss of ketene |

CC(=O)OC(CCF)C(=O)O

| product | reaction energy (kcal/mol) | barrier (kcal/mol) | kind |
|---|---|---|---|
| C[C@@]1(O)OC(=O)[C@@H](CCF)O1 | 8.0 ± 0.8 | 47.7 ± 0.8 |  |
| CC(=O)O.O=C(O)/C=C/CF | 13.3 ± 0.8 | 54.3 ± 0.8 | loss of acetic acid |
| CC(=O)OC(=O)C(O)CCF | 13.6 ± 0.8 | 59.7 ± 0.8 |  |
| C=C=O.O=C(O)C(O)CCF | 38.6 ± 0.8 | 75.4 ± 0.8 | loss of ketene |
| CC(=O)OC(CCF)=C(O)O | 24.1 ± 0.8 | 76.8 ± 0.8 | [1,3] hydrogen shift |
| C=CF.CC(=O)OC=C(O)O | 51.4 ± 0.8 | 80.8 ± 0.8 |  |
| CC(=O)OC(=C=O)CCF.O | 48.0 ± 0.8 | 82.8 ± 0.8 | loss of water |

CC(=O)OC(C)OC(C)=O

| product | reaction energy (kcal/mol) | barrier (kcal/mol) | kind |
|---|---|---|---|
| CC(=O)OC(C)=O.CC=O | 22.9 ± 0.4 | 38.6 ± 0.4 | loss of acetaldehyde |
| C=C(O)OC(C)OC(C)=O | 26.8 ± 0.4 | 75.8 ± 0.4 | [1,3] hydrogen shift |
| C=C=O.CC(=O)OC(C)O | 34.2 ± 0.4 | 77.5 ± 0.4 | loss of ketene |
| CC(=O)OC=O.CC(C)=O | 23.7 ± 0.4 | 90.0 ± 0.4 | loss of acetone |

C=C(C)C(C)OC(C)=O

| product | reaction energy (kcal/mol) | barrier (kcal/mol) | kind |
|---|---|---|---|
| C/C=C(\C)COC(C)=O | 1.7 ± 0.4 | 44.0 ± 0.4 | [3,3] sigmatropic shift |
| C=CC(=C)C.CC(=O)O | 13.5 ± 0.4 | 50.0 ± 0.4 | loss of acetic acid |
| C=C1C[C@@](C)(O)O[C@@H]1C | 6.3 ± 0.4 | 58.9 ± 0.4 |  |
| C=C1C[C@@](C)(O)O[C@H]1C | 6.8 ± 0.4 | 59.9 ± 0.4 |  |
| CC(=O)CC(C)C(C)=O | -5.1 ± 0.4 | 70.5 ± 0.4 |  |
| C=C(O)OC(C)C(=C)C | 26.5 ± 0.4 | 73.6 ± 0.4 | [1,3] hydrogen shift |
| C=C1CO[C@@H](C)O[C@@H]1C | 20.2 ± 0.4 | 73.9 ± 0.4 |  |
| C=C(C)C(C)O.C=C=O | 39.8 ± 0.4 | 76.5 ± 0.4 | loss of ketene |
| C=C1OC[C@@H](C)[C@H](C)O1 | 18.6 ± 0.4 | 79.4 ± 0.4 |  |

CC(=O)OC(CBr)OC(C)=O

| product | reaction energy (kcal/mol) | barrier (kcal/mol) | kind |
|---|---|---|---|
| CC(=O)OC(C)=O.O=CCBr | 23.5 ± 0.8 | 39.8 ± 0.8 |  |
| C=C=O.CC(=O)OC(O)CBr | 37.8 ± 0.8 | 72.5 ± 0.8 | loss of ketene |
| CC(=O)O.CC(=O)O/C=C\Br | 20.3 ± 0.8 | 73.5 ± 0.8 | loss of acetic acid |
| Br.C=C(OC(C)=O)OC(C)=O | 26.4 ± 0.8 | 74.3 ± 0.8 | loss of hydrogen bromide |
| C=C(O)OC(CBr)OC(C)=O | 28.2 ± 0.8 | 75.2 ± 0.8 | [1,3] hydrogen shift |

CC(=O)OC(C)CC(=O)O

| product | reaction energy (kcal/mol) | barrier (kcal/mol) | kind |
|---|---|---|---|
| C/C=C/C(=O)O.CC(=O)O | 14.6 ± 0.4 | 42.8 ± 0.4 | loss of acetic acid |
| C/C=C\C(=O)O.CC(=O)O | 16.4 ± 0.4 | 47.1 ± 0.4 | loss of acetic acid |
| C[C@@H]1C=C(O)O[C@@](C)(O)O1 | 30.7 ± 0.4 | 50.5 ± 0.4 |  |
| C=CCC(=O)O.CC(=O)O | 19.2 ± 0.4 | 52.0 ± 0.4 | loss of acetic acid |
| CC(=O)OC(=O)CC(C)O | 12.9 ± 0.4 | 55.5 ± 0.4 |  |
| C=C(O)OC(C)CC(=O)O | 29.2 ± 0.4 | 74.7 ± 0.4 | [1,3] hydrogen shift |
| CC(=O)OC(C)C=C(O)O | 18.0 ± 0.4 | 75.7 ± 0.4 | [1,3] hydrogen shift |
| CC(=O)OC(C)C=C=O.O | 38.4 ± 0.4 | 78.3 ± 0.4 | loss of water |
| C=C=O.CC(O)CC(=O)O | 37.9 ± 0.4 | 79.1 ± 0.4 | loss of ketene |

CC(=O)OC(C)[SiH3]

| product | reaction energy (kcal/mol) | barrier (kcal/mol) | kind |
|---|---|---|---|
| C=C[SiH3].CC(=O)O | 13.5 ± 0.5 | 49.7 ± 0.5 | loss of acetic acid |
| C[C@@H]1O[SiH2][C@@H](C)O1 | -17.0 ± 0.5 | 49.8 ± 0.5 |  |
| CC(=O)O.CC=[SiH2] | 31.4 ± 0.5 | 62.8 ± 0.5 | loss of acetic acid |
| C=C(O)OC(C)[SiH3] | 27.9 ± 0.5 | 74.6 ± 0.5 | [1,3] hydrogen shift |
| CC(=O)[SiH3].C[C]O | 81.9 ± 0.5 | 101.2 ± 0.5 |  |